Easiest reactions found, calculated (electronic energies, gas phase; reactants and products apart; closed-shell steps only; machine-learned potential)

**N=NCC(=S)ON**
1. C=C(S)ON.N#N; barrier 9.8 ± 0.5 kcal/mol, ΔE -41.3 ± 0.5 kcal/mol
2. N#N.NOC1CS1; barrier 38.3 ± 0.5 kcal/mol, ΔE -40.5 ± 0.5 kcal/mol
3. N=NCC(=O)SN; barrier 43.2 ± 2.1 kcal/mol, ΔE -38.0 ± 0.5 kcal/mol
4. NOC1C=NNS1; barrier 62.6 ± 0.7 kcal/mol, ΔE -2.0 ± 0.6 kcal/mol
5. NN1CC(=S)ON1; barrier 69.1 ± 0.6 kcal/mol, ΔE 0.3 ± 0.6 kcal/mol

---

**C/N=C/C#CC(C)S**
1. C/[NH+]=C/C#CC(C)[S-]; barrier 25.8 ± 0.6 kcal/mol, ΔE 24.5 ± 0.6 kcal/mol
2. CNC=C=C=C(C)S; barrier 56.9 ± 0.6 kcal/mol, ΔE 5.3 ± 0.6 kcal/mol
3. CNC=C=C1CC1S; barrier 72.4 ± 0.6 kcal/mol, ΔE 20.7 ± 0.6 kcal/mol
4. C=NC=C=CC(C)S; barrier 81.3 ± 0.7 kcal/mol, ΔE 0.9 ± 0.6 kcal/mol

---

**CSN1COC(C)S1**
1. C=CSN(CO)SC; barrier 68.9 ± 0.6 kcal/mol, ΔE 9.9 ± 0.6 kcal/mol

---

**CO[C@]1(O)OCCC[C@@]1(C)Cl**
1. CC1(Cl)CCCOC1=O.CO; barrier 44.0 ± 0.8 kcal/mol, ΔE 11.6 ± 0.8 kcal/mol
2. COC(=O)C(C)(Cl)CCCO; barrier 45.6 ± 0.8 kcal/mol, ΔE 1.4 ± 0.8 kcal/mol

---

**C[C@H]1COOO[C@@]12CCO2**
1. C=C1OOOCC1C.C=O; barrier 57.3 ± 0.4 kcal/mol, ΔE 21.6 ± 0.4 kcal/mol
2. C=C.CC1COOOC1=O; barrier 63.8 ± 0.4 kcal/mol, ΔE 1.2 ± 0.4 kcal/mol

---

**C=C1C=C(F)C1(C)O**
1. C=C=C/C(F)=C(\C)O; barrier 37.9 ± 0.6 kcal/mol, ΔE 1.3 ± 0.6 kcal/mol
2. C=C=C/C(F)=C(/C)O; barrier 44.9 ± 0.6 kcal/mol, ΔE 2.8 ± 0.6 kcal/mol
3. C=C(/C=C/F)C(C)=O; barrier 59.2 ± 0.6 kcal/mol, ΔE -20.2 ± 0.6 kcal/mol
4. C=C1C=C(F)C1=C.O; barrier 74.4 ± 0.6 kcal/mol, ΔE 15.8 ± 0.6 kcal/mol
5. C=C1C[C@]2(F)O[C@]12C; barrier 79.2 ± 0.6 kcal/mol, ΔE 11.0 ± 0.6 kcal/mol

---

**CO[C@H](Cl)[C@@](C)(N)F**
1. CO/C(Cl)=C(\C)N.F; barrier 43.9 ± 0.6 kcal/mol, ΔE 19.2 ± 0.6 kcal/mol
2. COC(Cl)C(C)=N.F; barrier 48.2 ± 0.6 kcal/mol, ΔE 15.0 ± 0.6 kcal/mol
3. C=C(N)C(Cl)OC.F; barrier 50.7 ± 0.6 kcal/mol, ΔE 19.2 ± 0.6 kcal/mol
4. CO[C@@H](N)[C@@](C)(F)Cl; barrier 59.5 ± 0.6 kcal/mol, ΔE 4.0 ± 0.6 kcal/mol
5. CO[C-](Cl)C(C)([NH3+])F; barrier 73.6 ± 0.6 kcal/mol, ΔE 67.4 ± 0.6 kcal/mol
6. C=C(F)C(Cl)OC.N; barrier 79.1 ± 0.6 kcal/mol, ΔE 27.9 ± 0.6 kcal/mol
7. CC(N)(F)C=O.CCl; barrier 79.5 ± 0.6 kcal/mol, ΔE 9.5 ± 0.6 kcal/mol

---

**CCCC=C=NC(C)F**
1. C=CF.CCCCC#N; barrier 44.2 ± 0.7 kcal/mol, ΔE -0.5 ± 0.6 kcal/mol
2. C[C@H]1C[C@H]1/C=N\[C@H](C)F; barrier 61.3 ± 0.6 kcal/mol, ΔE 1.6 ± 0.6 kcal/mol
3. C=CN=C=CCCC.F; barrier 65.9 ± 0.6 kcal/mol, ΔE 18.1 ± 0.6 kcal/mol
4. CC(F)N=C1CCCC1; barrier 73.2 ± 0.6 kcal/mol, ΔE -24.7 ± 0.6 kcal/mol

---

**C[C@]12O[C@H]1[C@]2(O)OCS**
1. CC(=O)/C=C(/O)OCS; barrier 24.9 ± 0.6 kcal/mol, ΔE -61.0 ± 0.6 kcal/mol
2. CC1(C(=O)OCS)[CH-][OH+]1; barrier 25.3 ± 0.6 kcal/mol, ΔE 6.3 ± 0.6 kcal/mol
3. C/C(C=O)=C(\O)OCS; barrier 25.4 ± 0.7 kcal/mol, ΔE -58.7 ± 0.6 kcal/mol

---

**C/C=C(/N=O)O[SiH2]C**
1. CCC1=NO[SiH](C)O1; barrier 56.8 ± 0.6 kcal/mol, ΔE -60.3 ± 0.6 kcal/mol
2. C/C=C1\O[SiH2]CN1O; barrier 71.2 ± 2.1 kcal/mol, ΔE -2.6 ± 0.6 kcal/mol
3. C[SiH]1CC=C(N=O)O1.[H][H]; barrier 76.3 ± 0.6 kcal/mol, ΔE 17.5 ± 0.6 kcal/mol

---

**C=CN1NC1S.OC#CCCl**
1. C[C@H](C(=C=O)CCl)N1N[C@H]1S; barrier 15.1 ± 0.8 kcal/mol, ΔE -58.4 ± 0.8 kcal/mol
2. SC1NN1CCOC#CCCl; barrier 49.1 ± 0.8 kcal/mol, ΔE -15.7 ± 0.8 kcal/mol

---

**CC1(C)C[C@H](S)[C@](C)(N)O1**
1. CC(=N)C(S)CC(C)(C)O; barrier 55.8 ± 0.7 kcal/mol, ΔE 10.9 ± 0.7 kcal/mol
2. CC(N)OC(C)(C)CC=S; barrier 71.0 ± 0.8 kcal/mol, ΔE 24.8 ± 0.7 kcal/mol
3. CC(C)(C)OC(C)(N)C=S; barrier 76.0 ± 0.7 kcal/mol, ΔE 24.4 ± 0.7 kcal/mol